Lowest calculated barriers found (electronic energies, gas phase; products apart; closed-shell steps only; machine-learned potential, ±3 kJ/mol)

Reactions of CC(C)OCSC(C)C

| product | barrier (kJ/mol) | reaction energy (kJ/mol) | kind |
|---|---|---|---|
| C=O.CC(C)SC(C)C | 313 | 51 | loss of formaldehyde |
| CCCSCOC(C)C | 401 | 7 |  |